Computed reactions and their energies (electronic energies, gas phase; products apart; closed-shell steps only; from a machine-learned potential, ±3 kJ/mol)

{
 "reactant": "CC(O)C1(OCF)CC1",
 "reactions_kj_mol": [
  {
   "product": "CC(O)=C1CC1.OCF",
   "reaction_energy": 104
  },
  {
   "product": "C=O.CC(O)C1(F)CC1",
   "reaction_energy": 74,
   "type": "loss of formaldehyde"
  },
  {
   "product": "C/C=C(\\CCO)OCF",
   "reaction_energy": -22
  },
  {
   "product": "CC=O.FCOC1CC1",
   "reaction_energy": 72,
   "type": "loss of acetaldehyde"
  }
 ]
}